Calculated reactions, lowest barriers found (gas phase, no zero-point energy; products apart; closed-shell steps only; from a machine-learned potential)

N#CC1=C([O-])OC(=O)C1CC=O
- N#CC1=C([O-])OC(=O)[C@@]12C[C@@H]2O: ΔE = +57 ± 4 kJ/mol, Ea = 252 ± 9 kJ/mol
- N#CC1=C([O-])OC(=O)C1/C=C/O: ΔE = +48 ± 4 kJ/mol, Ea = 295 ± 4 kJ/mol  ([1,3] hydrogen shift)

---

C=CSC(C#CC)C=C
- C=CC=C=C(C)CC=S: ΔE = -29 ± 3 kJ/mol, Ea = 97 ± 3 kJ/mol  ([3,3] sigmatropic shift)
- CC#C/C=C\CCC=S: ΔE = -33 ± 3 kJ/mol, Ea = 114 ± 3 kJ/mol  ([3,3] sigmatropic shift)
- C=C=CC#CC.CC=S: ΔE = +121 ± 3 kJ/mol, Ea = 236 ± 3 kJ/mol
- C=C=C1[C@@H](C)[C@@H]1SC=C: ΔE = +59 ± 3 kJ/mol, Ea = 244 ± 3 kJ/mol
- CC#CC1=CCCCS1: ΔE = -116 ± 3 kJ/mol, Ea = 245 ± 3 kJ/mol

---

COCC(C)(O)C=O
- COCC(C)=O.[C-]#[O+].[H][H]: ΔE = +109 ± 1 kJ/mol, Ea = 286 ± 2 kJ/mol
- CO/C=C(\C)C=O.O: ΔE = +28 ± 1 kJ/mol, Ea = 313 ± 1 kJ/mol  (loss of water)
- C=C(C=O)COC.O: ΔE = +59 ± 1 kJ/mol, Ea = 315 ± 1 kJ/mol  (loss of water)
- C.COCC(=O)C=O: ΔE = +76 ± 1 kJ/mol, Ea = 403 ± 2 kJ/mol  (loss of methane)
- CC(=O)C=O.COC: ΔE = +78 ± 1 kJ/mol, Ea = 419 ± 1 kJ/mol

---

C=CSC(C=C)c1cccs1
- S=CCC/C=C\c1cccs1: ΔE = -24 ± 3 kJ/mol, Ea = 116 ± 3 kJ/mol  ([3,3] sigmatropic shift)
- C=C/C=C1/SC=CC1CC=S: ΔE = +44 ± 3 kJ/mol, Ea = 132 ± 3 kJ/mol  ([3,3] sigmatropic shift)
- C=C/C=C1\SC=CC1CC=S: ΔE = +42 ± 3 kJ/mol, Ea = 138 ± 3 kJ/mol  ([3,3] sigmatropic shift)

---

C=CSC(C=C)c1ccc(N)cc1
- Nc1ccc(/C=C/CCC=S)cc1: ΔE = -25 ± 4 kJ/mol, Ea = 89 ± 4 kJ/mol  ([3,3] sigmatropic shift)
- C=C=Cc1ccc(N)cc1.CC=S: ΔE = +117 ± 4 kJ/mol, Ea = 227 ± 4 kJ/mol

---

C=N[C@@]1([C@@H](C)N)CO1
- C/N=C(\C=O)C(C)N: ΔE = -58 ± 2 kJ/mol, Ea = 208 ± 2 kJ/mol
- C=N[C@@H](C=O)[C@@H](C)N: ΔE = -59 ± 2 kJ/mol, Ea = 211 ± 2 kJ/mol

---

C=NC(C)(O)CPN
- CN1P(N)CC1(C)O: ΔE = -68 ± 2 kJ/mol, Ea = 177 ± 2 kJ/mol
- C=N/C(C)=C/PN.O: ΔE = +68 ± 2 kJ/mol, Ea = 264 ± 2 kJ/mol  (loss of water)
- C=C(C)O.C=NPN: ΔE = +67 ± 2 kJ/mol, Ea = 270 ± 3 kJ/mol
- C/C(CPN)=N\CO: ΔE = +9 ± 2 kJ/mol, Ea = 273 ± 2 kJ/mol  ([1,3] shift of a group)
- C=NC(=C)C.NPO: ΔE = +27 ± 2 kJ/mol, Ea = 294 ± 3 kJ/mol
- C=NC(=C)CPN.O: ΔE = +78 ± 2 kJ/mol, Ea = 312 ± 2 kJ/mol  (loss of water)
- C=N.CC(=O)CPN: ΔE = +40 ± 2 kJ/mol, Ea = 343 ± 3 kJ/mol
- C=NC(C)=O.CPN: ΔE = +37 ± 2 kJ/mol, Ea = 362 ± 2 kJ/mol
- C.C=NC(=O)CPN: ΔE = +25 ± 2 kJ/mol, Ea = 371 ± 2 kJ/mol  (loss of methane)

---

CC[C@@H](CS)O[C@H](C)CO
- C/C=C/CS.CC(O)CO: ΔE = +58 ± 3 kJ/mol, Ea = 284 ± 3 kJ/mol
- C=C(C)OC(CC)CS.O: ΔE = +31 ± 3 kJ/mol, Ea = 317 ± 3 kJ/mol  (loss of water)
- C=C(CC)OC(C)CO.S: ΔE = +68 ± 3 kJ/mol, Ea = 322 ± 9 kJ/mol  (loss of hydrogen sulfide)
- CC[C@@H](CS)O[C@H](O)CC: ΔE = -33 ± 3 kJ/mol, Ea = 374 ± 3 kJ/mol

---

C=CCCSOCNC
- C=CCCSO.C=NC: ΔE = +61 ± 3 kJ/mol, Ea = 207 ± 9 kJ/mol
- C=CCC=S.CNCO: ΔE = +33 ± 3 kJ/mol, Ea = 242 ± 3 kJ/mol
- C=CCC[NH+](C)CO[S-]: ΔE = +97 ± 3 kJ/mol, Ea = 323 ± 3 kJ/mol  ([1,4] shift of a group)

---

CC1=CC=CB(S)O1
- CC1=[O+]B([S-])CC=C1: ΔE = +155 ± 2 kJ/mol, Ea = 249 ± 3 kJ/mol  ([1,3] hydrogen shift)
- CC1=[O+]B([S-])C=CC1: ΔE = +170 ± 2 kJ/mol, Ea = 300 ± 3 kJ/mol  ([1,5] hydrogen shift)
- C=C1C=CCB(S)O1: ΔE = +50 ± 2 kJ/mol, Ea = 311 ± 3 kJ/mol  ([1,5] hydrogen shift)
- SB1C=C[C@@H]2C[C@@H]2O1: ΔE = +103 ± 2 kJ/mol, Ea = 336 ± 9 kJ/mol
- CC1(S)C=CC=BO1: ΔE = +343 ± 3 kJ/mol, Ea = 417 ± 2 kJ/mol  ([1,5] shift of a group)

---

C=C[C@@H](C[C@@H](C)F)OC
- C/C=C/CC(C)F.C=O: ΔE = +34 ± 3 kJ/mol, Ea = 200 ± 3 kJ/mol  (loss of formaldehyde)
- C=CC(/C=C/C)OC.F: ΔE = +65 ± 3 kJ/mol, Ea = 262 ± 3 kJ/mol  (loss of hydrogen fluoride)

---

COC/C(N)=N\CCP
- COCC(=N)NCCP: ΔE = -12 ± 3 kJ/mol, Ea = 204 ± 3 kJ/mol  ([1,3] hydrogen shift)